Lowest calculated barriers found (electronic energies, gas phase; reactants and products apart; closed-shell steps only; machine-learned potential)

reactant: CC/C(=N/SC)OC(C)=O
product: CC(=O)O.CC=C=NSC
reaction energy: 29.3 ± 0.7 kcal/mol
barrier: 49.7 ± 0.7 kcal/mol

reactant: CC/C(=N/SC)OC(C)=O
product: C/C=C(\NSC)OC(C)=O
reaction energy: 11.2 ± 0.7 kcal/mol
barrier: 72.4 ± 0.7 kcal/mol

reactant: CC/C(=N/SC)OC(C)=O
product: C=C(O)O/C(CC)=N\SC
reaction energy: 25.7 ± 0.7 kcal/mol
barrier: 75.5 ± 0.7 kcal/mol

* * *

reactant: C[C@H]1C=N[Si@H]([C@H](C)PF)C1
product: C[C@H]1[Si@@H]2C[C@@H](C)[C@@H](N2)P1F
reaction energy: -13.2 ± 0.7 kcal/mol
barrier: 41.0 ± 0.7 kcal/mol

reactant: C[C@H]1C=N[Si@H]([C@H](C)PF)C1
product: C.C[C@H]1C=N[Si@H](/C=P\F)C1
reaction energy: 11.6 ± 0.7 kcal/mol
barrier: 83.9 ± 2.1 kcal/mol

reactant: C[C@H]1C=N[Si@H]([C@H](C)PF)C1
product: C.C[C@H]1C=N[Si@H](/C=P/F)C1
reaction energy: 12.0 ± 0.7 kcal/mol
barrier: 85.7 ± 2.1 kcal/mol

* * *

reactant: C=CN(C)OC.CC(CF)N=S
product: CON(C)C(C)S/N=C(/C)CF
reaction energy: -45.0 ± 2.2 kcal/mol
barrier: 17.0 ± 2.2 kcal/mol

* * *

reactant: C=CCC(CO)=C(C)C
product: C=C(C)[C@]1(CO)C[C@@H]1C
reaction energy: 3.5 ± 0.4 kcal/mol
barrier: 44.0 ± 0.4 kcal/mol

reactant: C=CCC(CO)=C(C)C
product: C=CCC(=C)C(=C)C.O
reaction energy: 8.3 ± 0.4 kcal/mol
barrier: 66.3 ± 0.4 kcal/mol

reactant: C=CCC(CO)=C(C)C
product: C=CCC1(C(C)C)CO1
reaction energy: 8.5 ± 0.4 kcal/mol
barrier: 70.8 ± 0.4 kcal/mol

reactant: C=CCC(CO)=C(C)C
product: C#C.C=C(CO)C(C)C
reaction energy: 39.7 ± 0.4 kcal/mol
barrier: 74.2 ± 0.4 kcal/mol

* * *

reactant: C[C@]12C[C@@]1(C)N(P)CN2
product: CC1=[NH+]CN([PH-])C(C)C1
reaction energy: 22.4 ± 2.1 kcal/mol
barrier: 60.0 ± 0.7 kcal/mol

reactant: C[C@]12C[C@@]1(C)N(P)CN2
product: C=C1NCN(P)C1(C)C
reaction energy: -10.9 ± 0.6 kcal/mol
barrier: 63.9 ± 0.7 kcal/mol

reactant: C[C@]12C[C@@]1(C)N(P)CN2
product: C=N[C@@]1(C)C[C@@]1(C)NP
reaction energy: 7.8 ± 0.6 kcal/mol
barrier: 69.5 ± 0.6 kcal/mol

reactant: C[C@]12C[C@@]1(C)N(P)CN2
product: C=C1CC(C)N(P)CN1
reaction energy: -10.1 ± 0.6 kcal/mol
barrier: 70.1 ± 2.1 kcal/mol

* * *

reactant: CCN(C)C(=O)C/C=C\S
product: CCN(C)C(=O)CCC=S
reaction energy: -1.1 ± 0.7 kcal/mol
barrier: 49.9 ± 0.7 kcal/mol